Calculated reactions and barriers (electronic energies, gas phase; reactants and products apart)

CC[C@@:1]1([OH:2])C[C@@H](C)[O:3]1>>CC[C:1](CC(C)[OH:3])=[O:2]
broken C1–O3, O2–H4; formed O3–H4
ΔE = -14.7 ± 0.3 kcal/mol, barrier 38.4 ± 0.3 kcal/mol

CC[C@@:1]1(O)[CH2:2][C@@H:3](C)[O:4]1>>CC[C:1](O)=[CH2:2].C[CH:3]=[O:4]
broken C1–O4, C2–C3
ΔE = 13.1 ± 0.3 kcal/mol, barrier 51.0 ± 0.3 kcal/mol

CC[C@@]1(O)C[C@@H:1]([CH3:2])[O:3]1>>CCC(O)(C[CH:1]=[CH2:2])[OH:3]
broken C1–O3, C2–H4; formed O3–H4
ΔE = -5.7 ± 0.3 kcal/mol, barrier 67.2 ± 0.3 kcal/mol

C[C@@H]1C[C@@:2]([CH2:1]C)([OH:3])O1>>CC1C/[C:2](=[CH:1]\C)O1.[OH2:3]
broken C1–H4, C2–O3; formed O3–H4
ΔE = 19.8 ± 0.3 kcal/mol, barrier 67.3 ± 0.3 kcal/mol

CC[C@@:1]1(O)[CH2:2][C@@H:3](C)[O:4]1>>CC[C:1](O)=[O:4].C[CH:3]=[CH2:2]
broken C1–C2, C3–O4
ΔE = -6.4 ± 0.3 kcal/mol, barrier 69.1 ± 0.3 kcal/mol

C/N=[C:2](/C)[O:3]N.PC1([OH:1])CCS1>>C/N=[C:2](/C)[O:1]C1(P)CCS1.N[OH:3]
broken O1–H4, C2–O3; formed O1–C2, H4–O3
ΔE = 5.9 ± 0.9 kcal/mol, barrier 37.2 ± 0.8 kcal/mol

CO/C=C(/C)[CH:1]([NH2:2])[OH:3]>>CO/C=C(/C)[CH:1]=[O:3].[NH3:2]
broken C1–N2, O3–H4; formed N2–H4
ΔE = 5.9 ± 0.6 kcal/mol, barrier 41.9 ± 0.6 kcal/mol

CO/C=C(/C)[CH:1]([NH2:2])[OH:3]>>CO/C=C(/C)[CH:1]=[NH:2].[OH2:3]
broken C1–O3, N2–H4; formed O3–H4
ΔE = 8.4 ± 0.6 kcal/mol, barrier 51.4 ± 0.6 kcal/mol

C/[C:3](=C/[O:2][CH3:1])C(N)O>>C[C:3](C=[O:2])(C(N)O)[CH3:1]
broken C1–O2; formed C1–C3
ΔE = -22.4 ± 0.6 kcal/mol, barrier 71.9 ± 0.6 kcal/mol

CO/C=[C:1](/C)[CH:2](N)[OH:3]>>CO/C=[CH:1]/C.N[CH:2]=[O:3]
broken C1–C2, O3–H4; formed C1–H4
ΔE = -0.2 ± 0.6 kcal/mol, barrier 72.6 ± 0.6 kcal/mol

CO[CH:1]([CH2:2][NH2:3])[N:4]1C[O:5]1>>CO/[CH:1]=[N:4]/C[OH:5].[CH2:2]=[NH:3]
broken C1–C2, N3–H6, N4–O5; formed O5–H6
ΔE = -29.0 ± 0.6 kcal/mol, barrier 35.5 ± 0.7 kcal/mol

COC(CN)[N:1]1[CH2:2][O:3]1>>COC(CN)[NH:1][CH:2]=[O:3]
broken N1–O3, C2–H4; formed N1–H4
ΔE = -71.2 ± 0.6 kcal/mol, barrier 36.7 ± 2.1 kcal/mol

CO[CH:1](CN)[N:2]1[CH2:3][O:4]1>>CO[C:1](CN)=[NH:2].[CH2:3]=[O:4]
broken C1–H5, N2–C3, N2–O4; formed N2–H5
ΔE = -40.9 ± 0.6 kcal/mol, barrier 44.1 ± 0.6 kcal/mol

CO[CH:1]([CH2:2]N)[N:3]1[CH2:4][O:5]1>>CO/[CH:1]=[N:3]\[CH2:2]N.[CH2:4]=[O:5]
broken C1–C2, N3–C4, N3–O5; formed C2–N3
ΔE = -28.7 ± 0.6 kcal/mol, barrier 47.8 ± 0.6 kcal/mol

CO[CH:1](CN)[N:2]1C[O:3]1>>CO/[C:1](CN)=[N:2]\C[OH:3]
broken C1–H4, N2–O3; formed O3–H4
ΔE = -50.4 ± 0.6 kcal/mol, barrier 52.1 ± 2.1 kcal/mol

C(C1=C([CH3:1])CON1)=[O:2]>>C(=C1\NOCC1=[CH2:1])/[OH:2]
broken C1–H3; formed O2–H3
ΔE = 14.2 ± 0.6 kcal/mol, barrier 37.7 ± 0.6 kcal/mol

C[C:1]1=C(C=[O:2])NOC1>>C[C:1]12CONC1=C[O:2]2
formed C1–O2
ΔE = 42.8 ± 0.6 kcal/mol, barrier 64.9 ± 0.6 kcal/mol

C1=CCC[CH:3](C=[S:4])[C:2]=1[OH:1]>>C(=CCC/[CH:3]=C/[SH:4])=[C:2]=[O:1]
broken O1–H5, C2–C3; formed S4–H5
ΔE = -8.4 ± 0.6 kcal/mol, barrier 20.9 ± 0.8 kcal/mol

S=CC1CCC=[C:2]=C1[OH:1]>>S=CC1CCC=[CH:2]C1=[O:1]
broken O1–H3; formed C2–H3
ΔE = -50.8 ± 0.6 kcal/mol, barrier 23.4 ± 0.6 kcal/mol